Calculated relative energies of isomers, eV (gas phase, electronic energies; best shapes found; machine-learned potential, ±0.03 eV)

isomer,energy
CC(=O)C(C)=C=CCN,0.00
C#C[C@H](C)[C@@](C)(O)N=C,0.66
C=C=C(C)C(C)(O)N=C,0.70
CC1=C=CCNC1(C)O,1.01

isomer,energy
N=NC1CC1(/C=C\Br)[BH-]1C[NH2+]1,0.00
N=NC1CC1(/C=C/Br)[BH-]1C[NH2+]1,0.16
N=NCCC(=C=CBr)[BH-]1C[NH2+]1,0.22

isomer,energy
C1CC2=C(O1)PCS2,0.00
O=C1PCSC12CC2,0.03
C/P=C1/OCCC1=S,0.35
C1C[C@]23SCP2[C@@H]3O1,0.56

isomer,energy
CC1(O)OPCC1=O,0.00
COC1=C(O)CPO1,1.18
CO/C(O)=C(\O)C=P,2.03
COC(=C=O)OPC,2.40

isomer,energy
N/C=C(/F)C=O,0.00
N/C=C(\F)C=O,0.02
NC1OC=C1F,1.44

isomer,energy
CC1(Br)SCC=C1N[SiH3],0.00
C[C@]1(Br)SC[C@@H]([SiH3])C1=N,0.53
C[C@H](Br)SC[C@@H]([SiH3])C#N,0.70
C=C([SiH3])C(=N)C(C)(S)Br,1.48
C/C(Br)=C(\N)C([SiH3])C=S,1.50